Calculated reaction energies (gas phase, no zero-point energy; reactants and products apart; closed-shell steps only; ±2 kJ/mol)

COC1C=NCCO1
→ C=N/C=C/OC.C=O: ΔE 143 kJ/mol  (retro-[4+2] cycloaddition)
→ C1=COCCN1.C=O: ΔE 74 kJ/mol  (loss of formaldehyde)
→ C1=COCC=N1.CO: ΔE 79 kJ/mol  (loss of methanol)
→ C=C/N=C\C(O)OC: ΔE 46 kJ/mol
→ COCC/N=C\C=O: ΔE 46 kJ/mol
→ CO/C=C/NCC=O: ΔE 54 kJ/mol
→ CO[C@H]1C=N[C@H](C)O1: ΔE -38 kJ/mol
CNCC1=CCCO1
→ C/C=C\C(=O)CNC: ΔE -12 kJ/mol
C=NN1CC1C.CC/C=C/CO
→ CC[C@H](/C=C/O)CNN1C[C@H]1C: ΔE -72 kJ/mol  (addition)